Calculated reactions, lowest barriers found (electronic energies, gas phase; relative to the pair in contact; products in contact; ±2 kJ/mol)

{"reactant": "C=C(C)C1CS1.[Br-]", "reactions_kj_mol": [{"product": "C=CC(=C)C.[S-]Br", "reaction_energy": 122, "barrier": 134}]}


{"reactant": "C1CS1.CC(=O)[O-]", "reactions_kj_mol": [{"product": "CC(=O)OCC[S-]", "reaction_energy": -16, "barrier": 44}, {"product": "C=C[S-].CC(=O)O", "reaction_energy": -56, "barrier": 182}]}